Easiest reactions found, calculated (gas phase, no zero-point energy; products apart; closed-shell steps only; machine-learned potential)

{
  "reactant": "C#CC(C)(SN)C(=C)COS",
  "reactions_ev": [
    {
      "product": "C=C=C(C)C(=C)COS.N=S",
      "reaction_energy": 1.48,
      "barrier": 1.7,
      "error": 0.09
    },
    {
      "product": "C=C1COSCC(SN)=C1C",
      "reaction_energy": -1.56,
      "barrier": 2.15,
      "error": 0.09
    },
    {
      "product": "CC12C(COS)=CC[C-]1[S+]2N",
      "reaction_energy": 0.65,
      "barrier": 3.25,
      "error": 0.03
    }
  ]
}


{
  "reactant": "C#CN(S)P(C)N(C)C=N",
  "reactions_ev": [
    {
      "product": "C#CN1SC(N)N(C)P1C",
      "reaction_energy": -0.15,
      "barrier": 1.41,
      "error": 0.03
    },
    {
      "product": "C=C=[N+]([S-])P(C)N(C)C=N",
      "reaction_energy": 0.07,
      "barrier": 1.95,
      "error": 0.03,
      "type": "[1,4] hydrogen shift"
    },
    {
      "product": "CN1C=NC[C]N(S)P1C",
      "reaction_energy": 0.76,
      "barrier": 2.72,
      "error": 0.09
    },
    {
      "product": "C#CN(S)P=C.C/N=C\\N",
      "reaction_energy": 1.55,
      "barrier": 2.8,
      "error": 0.03
    },
    {
      "product": "C#CNS.C=PN(C)C=N",
      "reaction_energy": 1.58,
      "barrier": 2.83,
      "error": 0.03
    }
  ]
}


{
  "reactant": "C=CC1=C(N)C(N)=NCC1",
  "reactions_ev": [
    {
      "product": "C/C=C1/CCN=C(N)C1=N",
      "reaction_energy": 0.01,
      "barrier": 1.37,
      "error": 0.03,
      "type": "[1,5] hydrogen shift"
    }
  ]
}


{
  "reactant": "C/C(Cl)=C/NO",
  "reactions_ev": [
    {
      "product": "CC(O)(Cl)C=N",
      "reaction_energy": -1.84,
      "barrier": 2.03,
      "error": 0.09,
      "type": "[1,3] shift of a group"
    },
    {
      "product": "C=C=CNO.Cl",
      "reaction_energy": 1.54,
      "barrier": 3.16,
      "error": 0.02,
      "type": "loss of hydrogen chloride"
    },
    {
      "product": "CC(Cl)=C=N.O",
      "reaction_energy": -0.53,
      "barrier": 3.16,
      "error": 0.02,
      "type": "loss of water"
    },
    {
      "product": "C[C@@H](Cl)[C@@H]1NO1",
      "reaction_energy": 0.26,
      "barrier": 3.24,
      "error": 0.02
    }
  ]
}


{
  "reactant": "CCCSC=S",
  "reactions_ev": [
    {
      "product": "C=CC.S=CS",
      "reaction_energy": 1.16,
      "barrier": 2.11,
      "error": 0.02,
      "type": "loss of propene"
    },
    {
      "product": "SC1CCCS1",
      "reaction_energy": -0.38,
      "barrier": 3.08,
      "error": 0.02
    },
    {
      "product": "C[C@@H]1CS[C@H]1S",
      "reaction_energy": 0.19,
      "barrier": 3.38,
      "error": 0.02
    }
  ]
}


{
  "reactant": "C=C(CC)SC(C)CO",
  "reactions_ev": [
    {
      "product": "C=CCO.CCC(C)=S",
      "reaction_energy": 0.93,
      "barrier": 2.08,
      "error": 0.03
    },
    {
      "product": "CC[C@@H]1COC[C@@H](C)S1",
      "reaction_energy": -0.47,
      "barrier": 3.17,
      "error": 0.03
    },
    {
      "product": "C=C(C)SC(=C)CC.O",
      "reaction_energy": 0.47,
      "barrier": 3.23,
      "error": 0.03,
      "type": "loss of water"
    },
    {
      "product": "C=C=CC.CC(S)CO",
      "reaction_energy": 1.5,
      "barrier": 3.88,
      "error": 0.03
    },
    {
      "product": "CC[C@@]1(C)S[C@H](C)[C@H]1O",
      "reaction_energy": -0.38,
      "barrier": 4.04,
      "error": 0.03
    },
    {
      "product": "C=C(CC)SCC.C=O",
      "reaction_energy": 0.9,
      "barrier": 4.11,
      "error": 0.03,
      "type": "loss of formaldehyde"
    }
  ]
}